Ring opening: 12 computed examples (electronic energies, gas phase; closed-shell steps only; machine-learned potential)

barrier, reaction energy in kcal/mol
C/N=C(/C)[B-]1(C)O[OH+]1>>C/N=C(/C)B(C)OO  3.7 ± 0.6  -13.8 ± 0.6
C[C@H]1CNC=C2N[C@H]21>>CC1C=[NH+][C-]=CNC1  34.7 ± 0.7  +13.8 ± 0.6
CC1=CC/C1=N/CC=S>>C=CC(C)=C=NCC=S  40.3 ± 0.7  +3.0 ± 0.6
CO/C(C)=N/CC1CO1>>[CH2-]/[O+]=C\C/N=C(\C)OC  61.6 ± 2.1  +46.4 ± 0.6
CC1=C(F)C=NC(=O)C1>>C=C(C)/C(F)=C\N=C=O  32.5 ± 0.6  +7.5 ± 0.6
NC1=C(N)OC1>>C=C(N)C(N)=O  21.8 ± 0.4  -46.4 ± 0.4
CN1CN=C1CN>>C=N/C(CN)=N/C  28.0 ± 0.5  -5.6 ± 0.5
CO/C(Cl)=C1\OON1C>>CO/C(Cl)=C(\[O-])[N+](C)=O  8.0 ± 2.1  -58.0 ± 2.1
CCC1CC(C)=C1O>>C=C(C)/C(O)=C/CC  35.7 ± 0.3  -7.4 ± 0.3
CC1=CNCC(C)=C1C>>C=C(C)/C(C)=C(/C)C=N  51.7 ± 0.7  +12.8 ± 0.6
COC(N)C1=CCC1>>C=CC(=C)C(N)OC  35.9 ± 0.6  -9.5 ± 0.6
C[C@]12N=C(CBr)[C@H]1O2>>Cc1nc(CBr)co1  28.9 ± 0.6  -67.0 ± 0.6